Calculated reaction energies (electronic energies, gas phase; reactants and products apart; closed-shell steps only)

From CC#C/C=C/N.CN1CC=CS1

| product | reaction energy (kJ/mol) |
|---|---|
| CC#C[C@@H](C=N)[C@H]1CCN(C)S1 | -79 ± 4 |

From OCSSNCCBr

| product | reaction energy (kJ/mol) |
|---|---|
| Br.C=CNSSCO | +71 ± 2 |
| C=O.SSNCCBr | +77 ± 2 |
| C=S.OSNCCBr | +144 ± 2 |
| C=NSSCO.CBr | +96 ± 2 |

From C/C(O)=C1/[SiH2]C1N

| product | reaction energy (kJ/mol) |
|---|---|
| C/C(O)=C(/[SiH2-])C=[NH2+] | +67 ± 2 |
| C=C(O)[C-]1[SiH2]C1[NH3+] | +174 ± 2 |
| CC(=O)[C@@H]1[SiH2][C@H]1N | -75 ± 2 |
| C/C(O)=C\[SiH2]C=N | -98 ± 2 |
| C=C=C1[SiH2]C1N.O | +192 ± 2 |

From C=C=C[C@@H]1C(=C=O)[C@@H]1N

| product | reaction energy (kJ/mol) |
|---|---|
| C=C1C=C/C(=C/N)C1=O | -298 ± 3 |
| C=C=CC(C=N)C=C=O | -74 ± 3 |

From C[C@@H]1C[C@@H](C)[C@]2(C)C[C@@H]2O1

| product | reaction energy (kJ/mol) |
|---|---|
| C=C1[C@H](C)C[C@@H](C)O[C@H]1C | -47 ± 2 |
| CC1=CCO[C@H](C)C[C@H]1C | -23 ± 2 |

From CC(N)(F)ON(P)C=S

| product | reaction energy (kJ/mol) |
|---|---|
| CC(=N)ON(P)C=S.F | +48 ± 3 |
| CC(N)(O)F.P=NC=S | -30 ± 3 |

From O=c1ccoc(C2CCC2)c1

| product | reaction energy (kJ/mol) |
|---|---|
| C#C.O=C=CC(=O)C1CCC1 | +239 ± 2 |

From C=C(O)CC=S.C=C=C1OC1=S

| product | reaction energy (kJ/mol) |
|---|---|
| O=C(CC=S)CC1=C(C(=O)S)C1 | -232 ± 4 |
| C/C(CC(=O)CC=S)=C1\OC1=S | -222 ± 4 |
| C=CC1(CC(=O)CC=S)OC1=S | -252 ± 4 |
| C#C[C@@]1([C@](C)(O)CC=S)OC1=S | -149 ± 4 |